Calculated barriers (electronic energies, gas phase; closed-shell steps only; machine-learned potential)

reactant: CC[O:1][CH:2](C(C)(C)C)[CH3:3]
product: CC(C)(C)[CH:2]=[CH2:3].CC[OH:1]
bonds: broken O1–C2, C3–H4; formed O1–H4
barrier: 283 ± 2 kJ/mol

reactant: CC(C(C)(C)C)[O:3][CH2:2][CH3:1]
product: CC(C(C)(C)C)[OH:3].[CH2:1]=[CH2:2]
bonds: broken C1–H4, C2–O3; formed O3–H4
barrier: 292 ± 2 kJ/mol

reactant: C/C(F)=N\[N:1]1[S:2]C=C[O:3][C:4]1=S
product: C(C=[O:3])=[S:2].C/C(F)=N\[N:1]=[C:4]=S
bonds: broken N1–S2, O3–C4
barrier: 157 ± 3 kJ/mol

reactant: C/[C:1](F)=N\[N:2]1C(=S)O[CH:4]=C[S:3]1
product: C[C@:1]1(F)N=[N:2]C(=S)O[C@H:4]1C=[S:3]
bonds: broken N2–S3; formed C1–C4
barrier: 170 ± 3 kJ/mol

reactant: F/C(=N/[N:2]1C(=S)OC=C[S:3]1)[CH3:1]
product: FC(/N=[N:2]/C(=S)O/C=C\[SH:3])=[CH2:1]
bonds: broken C1–H4, N2–S3; formed S3–H4
barrier: 218 ± 3 kJ/mol

reactant: F/C(=N/[N:2]1SC=CO[C:3]1=S)[CH3:1]
product: FC(/N=[N:2]/S/C=C\O[CH:3]=S)=[CH2:1]
bonds: broken C1–H4, N2–C3; formed C3–H4
barrier: 277 ± 3 kJ/mol

reactant: C[C@@:1]12[O:2][C@@H:3]1[C@@H](O)[C@H:4]2O
product: C[C:1](=[O:2])[C@H:3]1[C@@H](O)[C@H:4]1O
bonds: broken C1–C4, O2–C3; formed C3–C4
barrier: 210 ± 8 kJ/mol

reactant: C[C@:1]12[C@H](O)[C@H:4](O)[C@H:3]1[O:2]2
product: C[C@@:1]1([CH:3]=[O:2])[C@H](O)[C@@H:4]1O
bonds: broken C1–O2, C3–C4; formed C1–C4
barrier: 210 ± 9 kJ/mol

reactant: O[C@H]1[C@@H](O)[C@@:2]2([CH3:1])[C@@H]1[O:3]2
product: OC1[C@@H](O)[C:2](=[CH2:1])[C@@H]1[OH:3]
bonds: broken C1–H4, C2–O3; formed O3–H4
barrier: 271 ± 1 kJ/mol

reactant: C[C@]12[C@H](O)[C@H:3](O)[C@H:2]1[O:1]2
product: C[C@]1([OH:1])[C@H](O)[C:3](O)=[CH:2]1
bonds: broken O1–C2, C3–H4; formed O1–H4
barrier: 279 ± 1 kJ/mol

reactant: C[C@@:1]12O[C@@H:2]1[C@@H:3]([OH:4])[C@H:5]2O
product: C/[C:1](O[CH2:2][CH:3]=[O:4])=[CH:5]\O
bonds: broken C1–C2, C3–C5, O4–H6; formed C2–H6
barrier: 297 ± 1 kJ/mol